Computed barriers for different R in [R]C1=CC(=O)C=CC1=O with methanethiolate (addition) (gas phase, electronic energies; relative to the pair in contact; lowest routes found; ±0.9 kcal/mol)

R = methylsulfonyl: CS(=O)(=O)C1=CC(=O)C=CC1=O.C[S-] → CSC1C=C([O-])C=C(S(C)(=O)=O)C1=O

| R | barrier (kcal/mol) | reaction energy (kcal/mol) |
|---|---|---|
| methylsulfonyl | 2.8 | -1.4 |
| cyclopropyl | 3.0 | -0.4 |
| methyl | 5.0 | 2.2 |
| methylsulfinyl | 5.4 | 2.8 |
| ethynyl | 1.4 | 0.4 |
| formyl | 3.8 | 1.9 |
| 2-furyl | 4.7 | 2.2 |
| fluoromethyl | 5.9 | 3.8 |
| isopropenyl | 1.5 | -0.3 |